Calculated reactions, lowest barriers found (gas phase, electronic energies; products apart)

reactant: C/C=C(\C)C(C)S
product: CC[C@]1(C)S[C@@H]1C
barrier: 217 ± 2 kJ/mol
reaction energy: -19 ± 2 kJ/mol

reactant: C/C=C(\C)C(C)S
product: CC/C(C)=C(/C)S
barrier: 230 ± 2 kJ/mol
reaction energy: -3 ± 2 kJ/mol

reactant: C/C=C(\C)C(C)S
product: C=C/C(C)=C\C.S
barrier: 277 ± 3 kJ/mol
reaction energy: 79 ± 2 kJ/mol

reactant: C/C=C(\C)C(C)S
product: C/C=C\C.CC=S
barrier: 327 ± 2 kJ/mol
reaction energy: 104 ± 2 kJ/mol

reactant: C/C=C(\C)C(C)S
product: C/C=C(\C)CCS
barrier: 378 ± 2 kJ/mol
reaction energy: 9 ± 2 kJ/mol

reactant: O=C1C=CPC1=O
product: O=C=CC=P.[C-]#[O+]
barrier: 142 ± 2 kJ/mol
reaction energy: 72 ± 2 kJ/mol

reactant: O=C1C=CPC1=O
product: O=C=C/C=P\C=O
barrier: 235 ± 9 kJ/mol
reaction energy: 82 ± 2 kJ/mol

reactant: O=C1C=CPC1=O
product: O=C1C=CP=C1O
barrier: 254 ± 2 kJ/mol
reaction energy: -6 ± 2 kJ/mol

reactant: O=C1C=CPC1=O
product: O=C1PC=C=C1O
barrier: 333 ± 2 kJ/mol
reaction energy: 204 ± 2 kJ/mol

reactant: CC1CN1CC#CCO
product: C=C=CCO.CC1=NC1
barrier: 223 ± 3 kJ/mol
reaction energy: 87 ± 3 kJ/mol

reactant: CC1CN1CC#CCO
product: C=C=CCO.CC1C=N1
barrier: 234 ± 3 kJ/mol
reaction energy: 108 ± 3 kJ/mol

reactant: CC1CN1CC#CCO
product: CC(C)/N=C\C#CCO
barrier: 294 ± 9 kJ/mol
reaction energy: -78 ± 3 kJ/mol

reactant: CC1CN1CC#CCO
product: C#CCN1CC1C.C=O
barrier: 348 ± 3 kJ/mol
reaction energy: 84 ± 3 kJ/mol